Easiest reactions found, calculated (electronic energies, gas phase; products apart; from a machine-learned potential, ±0.7 kcal/mol)

C=C(C/C=C\O)S/C=C/N

| product | reaction energy (kcal/mol) | barrier (kcal/mol) |
|---|---|---|
| C=C(CCC=O)S/C=C/N | -7.8 | 51.9 |
| C=CC=O.C=CS/C=C/N | +18.7 | 57.0 |
| C=C(C/C=C\O)SCC=N | -0.3 | 64.1 |
| C#CC/C=C\O.NCC=S | +42.6 | 69.6 |
| N/C=C/SC1CC=COC1 | -10.7 | 70.9 |